Loss of hydrogen chloride: 10 computed examples (gas phase, electronic energies; products apart; closed-shell steps only; from a machine-learned potential, ±2 kJ/mol)

(reaction energy; kJ/mol)
CO[C@@H]1OCN[C@H](Cl)[C@H]1C → COC1OCNC=C1C.Cl: 68
CC(O)(Cl)CON → CC(=O)CON.Cl: 39
CC(Cl)(CN)CC=N → C=C(CN)CC=N.Cl: 93
CC(Cl)(CN)CC=N → C/C(=C/C=N)CN.Cl: 76
NCC#CCCl → C=C=C=CN.Cl: 74
C=CCC(Cl)CCSN → C=C/C=C/CCSN.Cl: 66
FCC(CCl)[SiH2]Br → C=C(CF)[SiH2]Br.Cl: 72
C#CCCC#CCCl → C#CCC=C=C=C.Cl: 105
FCC#CCCl → C=C=C=CF.Cl: 97
CC(Cl)NCN(C)CF → C=CNCN(C)CF.Cl: 93